Isomers, calculated energies in kcal/mol (gas phase, electronic energies; best shapes found; machine-learned potential)

CC1C=NC(C=O)=C1NN < CC1(C=O)N=CC=C1NN < C[C@]12C[C@H](N=C1C=O)NN2 < CC1=CC=NC1(C=O)NN < CC1=C(C=O)N=CC1NN < CC1(NN)C=CN=C1C=O < C[C@]12C=CN=C1[C@H](O)NN2
0.0, 1.9 ± 0.7, 6.0 ± 0.7, 9.5 ± 0.7, 12.4 ± 0.7, 13.1 ± 0.7, 15.7 ± 0.7

---

CCC(=O)C(C)(S)C(N)=O < C[C@H]1NC(=O)[C@@](C)(S)[C@@H]1O < CC[C@]1(O)S[C@@]1(C)C(N)=O < C/C=C(\O)C(C)(S)C(N)=O < C/C=C(\O)C(C)(S)C(=N)O < C/C=C1\O[C@](N)(O)[C@@]1(C)S
0.0, 0.1 ± 0.7, 4.6 ± 0.7, 9.7 ± 0.7, 23.8 ± 0.7, 32.2 ± 0.7

---

CNC/C(C)=N\C=N\C=S < CNCC(C)N=C=NC=S < CNCC1(C)N=C1/N=C\S
0.0, 0.4 ± 0.7, 22.2 ± 0.7

---

C=CCC(C)C(C)=O < C[C@H]1C=CCO[C@@H]1C < C/C=C(C)/C=C\CO
0.0, 1.7 ± 0.3, 16.3 ± 0.3

---

CCC1CCPC(=C(C)C)S1 < C/C=C/CCPC(=S)C(C)C < CC/C=C/CPC(=S)C(C)C
0.0, 17.4 ± 0.8, 18.8 ± 0.8

---

CB(O)/C(C)=C(/C)CO < C/C(CO)=C(\C)CBO < C[C@H](CBO)[C@@]1(C)CO1
0.0, 10.2 ± 0.6, 20.1 ± 0.6